Lowest calculated barriers found (gas phase, electronic energies; reactants and products apart; closed-shell steps only; machine-learned potential)

product, barrier, reaction energy (eV)

From C=C=C(C=C)C(C)=S
C=CC1=C(C)SC1=C	0.85 ± 0.02	-0.52 ± 0.02  (ring closure (ring of 4))
C=C1CC=C1C(C)=S	1.43 ± 0.02	-0.29 ± 0.02  (ring closure (ring of 4))
C#C/C(=C\C)C(C)=S	1.98 ± 0.02	-0.08 ± 0.02  ([1,5] hydrogen shift)
From [N-]=[N+]=N/C=C\B(O)O
N#N.OB(O)C1C=N1	1.38 ± 0.02	-0.85 ± 0.02  (loss of nitrogen)
OB(O)C1C=NN=N1	1.57 ± 0.02	-0.26 ± 0.02  (ring closure (ring of 5))
N#N.N=C=CB(O)O	1.68 ± 0.02	-1.93 ± 0.02  (loss of nitrogen)
From N[C@]12CC[C@@]1(Cl)O2
NC1(Cl)CCC1=O	0.42 ± 0.02	-1.15 ± 0.02
NC(=O)C1(Cl)CC1	2.15 ± 0.09	-1.67 ± 0.02
NC1(O)CC=C1Cl	2.81 ± 0.02	-0.49 ± 0.02
From NC(=S)C(Cl)NO
Cl.NC(=S)/C=N/O	1.07 ± 0.02	0.10 ± 0.02  (loss of hydrogen chloride)
N=C(S)C(Cl)NO	1.86 ± 0.02	0.58 ± 0.02  ([1,3] hydrogen shift)
N[C@]1(S)ON[C@@H]1Cl	2.08 ± 0.02	0.92 ± 0.02
N/C(S)=C\Cl.N=O	2.30 ± 0.02	1.92 ± 0.02
N=C(Cl)C(N)=S.O	2.39 ± 0.02	-1.23 ± 0.02  (loss of water)
N/C(S)=C(\Cl)NO	2.60 ± 0.02	0.65 ± 0.02  ([1,3] hydrogen shift)
From N#CCN=C=O.O=CO
N#CCNC(=O)OC=O	0.40 ± 0.03	-0.63 ± 0.03  (addition)
From CCCN=C=O
C=CC.N#CO	2.66 ± 0.02	1.84 ± 0.02  (loss of propene)
C=CC.N=C=O	3.20 ± 0.02	0.77 ± 0.02  (loss of isocyanic acid)
C=C.C=NC=O	3.23 ± 0.02	2.08 ± 0.02  (loss of ethylene)
CC/C=N/C=O	3.54 ± 0.02	0.69 ± 0.02  ([1,3] hydrogen shift)
OC1=NCCC1	3.54 ± 0.02	0.04 ± 0.02
CC1CN1C=O	3.68 ± 0.02	1.20 ± 0.02
CCCOC#N	3.69 ± 0.02	1.08 ± 0.02  ([1,3] shift of a group)
O=C1CCCN1	3.90 ± 0.02	-0.46 ± 0.02
CC1CN=C1O	4.25 ± 0.02	1.03 ± 0.02
CCC1N=C1O	4.35 ± 0.02	1.86 ± 0.02